Calculated reaction path (gas phase, no zero-point energy; machine-learned potential, ±0.5 kcal/mol)

CN1NC1CCCl → C/N=[NH+]/[CH-]CCCl (ring opening)

16
reactant, positions in Å
C 0.0 2.2 -1.4
N -0.3 1.4 -0.2
N -1.4 0.4 -0.4
C 0.0 0.0 -0.3
C 0.4 -0.7 1.0
C 0.1 -2.1 1.0
Cl 1.0 -3.0 -0.2
H -0.6 3.0 -1.4
H -0.1 1.6 -2.3
H 1.0 2.5 -1.3
H -1.8 0.4 0.5
H 0.5 -0.3 -1.2
H 1.5 -0.5 1.1
H -0.1 -0.2 1.8
H 0.3 -2.6 2.0
H -0.9 -2.3 0.8

16
transition state, 46.4 kcal/mol above the reactant
C 0.1 2.5 -1.6
N 0.3 1.8 -0.4
N -0.7 0.9 -0.1
C 0.0 -0.2 -0.1
C 0.2 -1.0 1.2
C -0.1 -2.5 0.9
Cl 1.0 -3.2 -0.2
H -1.0 2.9 -1.6
H 0.2 1.9 -2.5
H 0.8 3.3 -1.7
H -1.3 1.1 0.7
H 0.5 -0.5 -1.0
H 1.2 -0.9 1.5
H -0.4 -0.7 2.0
H 0.0 -3.1 1.9
H -1.1 -2.6 0.6

16
product, 11.9 kcal/mol relative to the reactant
C -0.5 2.7 -1.4
N 0.5 1.7 -1.2
N 0.1 0.8 -0.3
C 0.7 -0.3 -0.0
C 0.3 -1.1 1.1
C -0.1 -2.5 0.8
Cl 1.3 -3.5 0.2
H -1.1 2.9 -0.5
H -1.2 2.5 -2.2
H -0.0 3.7 -1.7
H -0.7 1.0 0.2
H 1.6 -0.6 -0.6
H 1.0 -1.2 1.9
H -0.6 -0.6 1.6
H -0.5 -3.1 1.6
H -0.9 -2.6 -0.0

Bond lengths, start to saddle to product (Å; atoms in order): N2–C4 1.43, 2.06, 2.36


CC(=O)NONON → CC(=N)O.NON=O

15
reactant, positions in Å
C -0.1 -1.2 2.3
C 0.0 0.1 1.5
O -0.5 1.1 1.7
N 0.9 -0.0 0.5
O 1.0 1.0 -0.5
N -0.2 1.3 -1.1
O -0.7 0.1 -1.7
N -0.3 0.0 -3.0
H 0.7 -1.9 2.1
H -0.2 -0.9 3.3
H -1.1 -1.7 2.0
H 1.0 -0.9 0.0
H -0.9 1.5 -0.3
H 0.7 0.1 -2.9
H -0.6 0.9 -3.4

15
transition state, 19.2 kcal/mol above the reactant
C -0.1 -1.3 2.0
C 0.2 0.1 1.3
O -0.6 1.0 1.5
N 1.3 0.2 0.6
O 0.8 1.4 -0.9
N -0.4 1.5 -0.9
O -1.2 0.4 -1.4
N -0.6 -0.2 -2.6
H 0.7 -2.0 1.8
H -0.2 -1.1 3.0
H -1.0 -1.6 1.6
H 1.7 -0.7 0.2
H -0.8 1.6 0.1
H 0.4 -0.3 -2.3
H -0.6 0.5 -3.3

15
product, -40.9 kcal/mol relative to the reactant
C 0.2 -1.3 2.4
C -0.0 -0.6 1.0
O -1.2 -0.1 1.0
N 0.8 -0.6 0.0
O 0.8 2.3 -1.9
N -0.2 2.4 -1.3
O -1.1 1.3 -1.6
N -0.6 0.3 -2.4
H 1.2 -1.8 2.4
H 0.2 -0.5 3.1
H -0.6 -2.0 2.6
H 1.7 -1.1 0.3
H -1.3 0.4 0.1
H 0.1 -0.1 -1.9
H -0.2 0.8 -3.2

Bond lengths, start to saddle to product (Å; atoms in order): N4–O5 1.40, 1.95, 3.48; N6–H13 1.02, 1.10, 2.70; O3–H13 2.07, 1.48, 0.97